Computed barriers for different R in [R]C=CCCl with cyanide (addition) (gas phase, no zero-point energy; relative to the pair in contact; lowest routes found; ±0.6 kcal/mol)

R = propargyl: C#CC/C=C/CCl.[C-]#N → C#CC[CH-]C(C#N)CCl

| R | barrier (kcal/mol) | reaction energy (kcal/mol) |
|---|---|---|
| methylsulfonyl | 12.3 | -8.0 |
| silyl | 14.7 | 0.8 |
| methylsulfinyl | 14.8 | -3.0 |
| trimethylsilyl | 19.8 | 6.8 |
| isopropenyl | 20.8 | 9.6 |
| methoxymethyl | 21.6 | 11.8 |
| acetoxy | 24.9 | 14.6 |
| propargyl | 25.0 | 17.4 |
| H | 28.7 | 23.8 |